Calculated reactions, lowest barriers found (gas phase, no zero-point energy; relative to separate molecules; products apart, ions in contact; from a machine-learned potential, ±3 kJ/mol)

CCC1(N)CO1.O=C=C(F)NCl

| product | barrier (kJ/mol) | reaction energy (kJ/mol) | kind |
|---|---|---|---|
| CCC(=[NH2+])CO.O=C1N=C1F.[Cl-] | 37 | -177 | loss of chloride |

* * *

C=C/C(C)=C(/C)OC(C)(C)N

| product | barrier (kJ/mol) | reaction energy (kJ/mol) | kind |
|---|---|---|---|
| C=CC(C)C(C)=O.CC(C)=N | 121 | +19 |  |
| C=C(C)N.C=CC(C)C(C)=O | 148 | +35 |  |
| C=C/C(C)=C(/C)OC(=C)C.N | 321 | +75 | loss of ammonia |